Isomers by computed energy, kJ/mol (gas phase, no zero-point energy; best shapes found)

CC[C@]1(NC)S[C@H]1CC(C)=O  0
C/C=C(/NC)C(S)CC(C)=O  17 ± 3
CCC(S)(/C=C/C(C)=O)NC  26 ± 3
CC/C(=[NH+]\C)C([S-])CC(C)=O  35 ± 3
C=C(O)C[C@@H]1S[C@]1(CC)NC  51 ± 3

FC1(Cl)C=C1  0
FC1C=C1Cl  6 ± 1
FC1=CC1Cl  32 ± 1

S[C@H]1C[C@H]2CCC[C@@H]1C2  0
C[C@H]1CCC[C@@H](C=S)C1  42 ± 3
S=CCC1CCCCC1  50 ± 3
C[C@H](S)[C@H]1CC=CCC1  53 ± 3

C=NCC(=N)/C=N\O  0
N=C1CNCC1N=O  18 ± 2
C=NC/C(N)=C/N=O  29 ± 2